Calculated reactions, lowest barriers found (gas phase, no zero-point energy; reactants and products apart; from a machine-learned potential)

product, barrier, reaction energy (kJ/mol)

Reactions of O=C1COCNC1F
F.O=C1C=NCOC1	188 ± 2	37 ± 2
C=C(O)C(F)NC=O	260 ± 3	-44 ± 2
C=NC(F)C(=O)CO	272 ± 2	35 ± 2
OC1=COCNC1F	306 ± 2	13 ± 2
F.[CH]OCC(=O)C=N	332 ± 2	349 ± 2
O=CCOC/N=C\F	389 ± 9	62 ± 2

* * *

Reactions of N#C/N=C1\OC1F
O=CF.[C-]#[N+]C#N	130 ± 2	-14 ± 2

* * *

Reactions of CC1C(=O)CCNC1=S
CC1C(=O)CCN=C1S	153 ± 3	44 ± 3
CC1=C(S)NCCC1=O	241 ± 3	30 ± 3
CC1=C(O)CCNC1=S	279 ± 3	7 ± 3
CC1=C([S-])[NH2+]CCC1=O	284 ± 3	92 ± 3
CC1C(=S)NCC=C1O	292 ± 3	37 ± 3
C=NC(=S)C(C)C(=C)O	309 ± 3	161 ± 3
CC(C=S)C(=O)CC=N	325 ± 3	130 ± 3
C=NC(=S)C(C)C(C)=O	490 ± 3	112 ± 3

* * *

Reactions of FN1[C@H](C2CC2)[C@@H]1Cl
FC(Cl)/N=C\C1CC1	151 ± 2	-238 ± 2
ClC1N=C1C1CC1.F	217 ± 2	-133 ± 2
ClC1=NC1C1CC1.F	239 ± 3	-102 ± 2
F[C@@H]1[C@@H](C2CC2)N1Cl	277 ± 3	-79 ± 2

* * *

Reactions of C=CC(P)(S)NC(N)=O
C=CC(P)(S)/N=C(\N)O	175 ± 3	47 ± 3
C=CC(P)=S.NC(N)=O	188 ± 3	43 ± 3
C=CC(P)(S)NC(=N)O	201 ± 3	69 ± 3
C[C@@H]1P[C@@]1(S)NC(N)=O	242 ± 9	-38 ± 3
C[C@@H]1OC(=N)N[C@@]1(P)S	261 ± 3	8 ± 3
C=CC(P)([SH2+])/N=C(/N)[O-]	264 ± 3	258 ± 3
C[C@@H]1OC(N)=N[C@@]1(P)S	296 ± 3	-5 ± 3

* * *

Reactions of C=CC(Cl)(Cl)C(=C)C
C=C=C(Cl)C(=C)C.Cl	221 ± 9	97 ± 2
C[C@@]12CC[C@@H]1C2(Cl)Cl	222 ± 2	42 ± 2
C=C1CC(C)C1(Cl)Cl	257 ± 9	1 ± 2
C=C1CCCC1(Cl)Cl	285 ± 9	-77 ± 2
C#C.CC(C)=C(Cl)Cl	299 ± 2	152 ± 2
C#CC.CC=C(Cl)Cl	302 ± 3	141 ± 2

* * *

Reactions of NCOC(F)(CO)CC=O
NCO[C@@]1(F)CO[C@@H](O)C1	158 ± 3	-22 ± 3
NCO.O=CC/C(F)=C\O	344 ± 3	110 ± 3

* * *

Reactions of C=C=C(CC)/C(C)=N/OC
C=C1C(CC)=C(C)N1OC	146 ± 3	46 ± 3
C.C=C=C(CC)C(=C)N=O	336 ± 9	130 ± 3

* * *

Reactions of C=C[C@@H](C#CCl)[C@](C)(O)S
C/C=C/C#CCl.CC(=O)S	165 ± 3	4 ± 3
C=CC(C#CCl)C(C)=S.O	172 ± 3	59 ± 3
C/C=C/C#CCl.CC(O)=S	174 ± 3	12 ± 3
C=CC(C#CCl)C(C)=O.S	205 ± 3	45 ± 3
C/C=C/C#CCl.C=C(O)S	241 ± 3	84 ± 3
C=CC1=C[C@](C)(O)S[C@@H]1Cl	242 ± 9	-186 ± 3
C=C/C(C#CCl)=C(\C)O.S	246 ± 3	32 ± 3

* * *

Reactions of C=NC(C)CN.F[C@@H]1O[C@]1(F)P
C=N[C@H](C)CN[C@](F)(P)[C@@H](O)F	146 ± 4	-152 ± 4

* * *

Reactions of COC1=CC(O)=CN2[C@@H](C)[C@H]12
COC1=CC(C)N=CC(O)=C1	29 ± 3	-66 ± 3

* * *

Reactions of C=C=C(C)BC1(F)COCO1
C=C=C(C)[BH-](F)C1=[O+]COC1	28 ± 3	-48 ± 3
C=C=C(C)B1OCOCC1F	100 ± 3	-184 ± 3
C=C=C(C)BC1=COCO1.F	207 ± 3	25 ± 3
C=C=C(C)BOCOC(=C)F	219 ± 3	-99 ± 3